[1,3] hydrogen shift: 10 computed examples (electronic energies, gas phase; closed-shell steps only; machine-learned potential, ±0.6 kcal/mol)

barrier in kcal/mol
COCC(N)(S)C=C=O → COCC([NH3+])([S-])C=C=O: 29
C/N=C/N[C@@H]1O[C@@H]1N → CN/C=N/[C@@H]1O[C@@H]1N: 50
C/C(N)=C(/CF)C(C)C → CC(=N)C(CF)C(C)C: 62
CC(=S)N1CCCO1 → C=C(S)N1CCCO1: 63
[BH3-]/[NH+]=C/S(C)(=O)=O → [BH3-][NH+]=C=S(C)(=O)O: 65
CSC(=O)/C=C/[O-] → CSC([O-])=C=CO: 66
CCN(C)/N=C(\C=O)C(C)=O → C=[N+](CC)N/C(C=O)=C(\C)[O-]: 68
CC(C)/C=N/C(C)O → CC(C)=CNC(C)O: 73
O=C1CC[C@@H]2OC(=O)[C@@]1(F)O2 → O=C1O[C@H]2CC=C(O)[C@]1(F)O2: 75
C=CSSC(=O)C=C → C=C=C(O)SSC=C: 75